Calculated reactions and barriers (gas phase, electronic energies; products apart; closed-shell steps only; from a machine-learned potential)

C[C@]1(O)CC[CH2:1][C@:2]1(C)[OH:3]>>CC1(O)CC[CH:1]=[C:2]1C.[OH2:3]
broken C1–H4, C2–O3; formed O3–H4
Ea = 284 ± 2 kJ/mol, ΔE 49 ± 2 kJ/mol

C[C@]1(O)CC[CH2:3][C@:1]1(C)[OH:2]>>CC(O)(CC[CH3:3])[C:1](C)=[O:2]
broken C1–C3, O2–H4; formed C3–H4
Ea = 341 ± 2 kJ/mol, ΔE 3 ± 2 kJ/mol

C[C@:1]1(O)CCC[C@:2]1(C)[OH:3]>>C[CH:1](O)CCC[C:2](C)=[O:3]
broken C1–C2, O3–H4; formed C1–H4
Ea = 367 ± 2 kJ/mol, ΔE 22 ± 2 kJ/mol

C[C@]1(O)CCC[C@:1]1([CH3:2])[OH:3]>>CC1(O)CCC[C:1]1=[O:3].[CH4:2]
broken C1–C2, O3–H4; formed C2–H4
Ea = 368 ± 2 kJ/mol, ΔE 30 ± 2 kJ/mol

C[C@]1(O)CC[CH2:1][C@:2]1(C)[OH:3]>>C[C@]1(O)CC[C@H:1]([OH:3])[C@@H:2]1C
broken C1–H4, C2–O3; formed C1–O3, C2–H4
Ea = 399 ± 2 kJ/mol, ΔE 13 ± 2 kJ/mol


CC[PH:1]C(C)=[O:2]>>CC/[P:1]=C(\C)[OH:2]
broken P1–H3; formed O2–H3
Ea = 208 ± 2 kJ/mol, ΔE 38 ± 2 kJ/mol

CC([PH:3][CH2:2][CH3:1])=[O:4]>>CC(=[PH:3])[OH:4].[CH2:1]=[CH2:2]
broken C1–H5, C2–P3; formed O4–H5
Ea = 239 ± 2 kJ/mol, ΔE 147 ± 2 kJ/mol

CC[PH:1][C:2](C)=[O:3]>>CC[P:1]1[CH:2](C)[O:3]1
broken P1–H4; formed P1–O3, C2–H4
Ea = 272 ± 9 kJ/mol, ΔE 23 ± 2 kJ/mol

CCPC([CH3:1])=[O:2]>>CCPC(=[CH2:1])[OH:2]
broken C1–H3; formed O2–H3
Ea = 282 ± 2 kJ/mol, ΔE 53 ± 2 kJ/mol

CC[PH:1][C:2](=O)[CH3:3]>>CC[P:1]=[C:2]=O.[CH4:3]
broken P1–H4, C2–C3; formed C3–H4
Ea = 322 ± 2 kJ/mol, ΔE 55 ± 2 kJ/mol

CC(=O)[PH:3][CH2:2][CH3:1]>>CC(=O)[P:3]=[CH2:2].[CH4:1]
broken C1–C2, P3–H4; formed C1–H4
Ea = 387 ± 9 kJ/mol, ΔE 97 ± 2 kJ/mol


N[C@@H]1CN[C@H]2O[P:3]([OH:4])[C@@H:2]1C2=[CH2:1]>>N[C@@H]1CN[C@@H](O[P:3]=[O:4])C([CH3:1])=[CH:2]1
broken C2–P3, O4–H5; formed C1–H5
Ea = 119 ± 3 kJ/mol, ΔE -28 ± 3 kJ/mol

OP1O[C@@H]2NC[C@@H:2]([NH2:3])[C@H:4]1C2=[CH2:1]>>OP1OC(NC[CH:2]=[NH:3])C([CH3:1])=[CH:4]1
broken C2–C4, N3–H5; formed C1–H5
Ea = 242 ± 3 kJ/mol, ΔE 28 ± 3 kJ/mol

N[C@H]1[C@H]2C(=[CH2:1])[C@H:2](OP2O)[NH:3][CH2:4]1>>N[C@@H]([C@H]1C([CH3:1])=[CH:2]OP1O)[CH:4]=[NH:3]
broken C2–N3, C4–H5; formed C1–H5
Ea = 280 ± 3 kJ/mol, ΔE 33 ± 3 kJ/mol

N[C@@H]1C[NH:3][C@H]2OP(O)[C@@H]1[C:2]2=[CH2:1]>>N[C@@H]1C[N:3]2[C@H]3OP(O)[C@@H]1[C@:2]32[CH3:1]
broken N3–H4; formed C1–H4, C2–N3
Ea = 339 ± 3 kJ/mol, ΔE 36 ± 3 kJ/mol


FC1=C[N:1]2C=C1[CH2:2]2>>FC1=C[N:1]=CC1=[CH2:2]
broken N1–C2
Ea = 22 ± 9 kJ/mol, ΔE -548 ± 9 kJ/mol


COCC(N(CBr)[OH:2])=[C:1]=O>>COC/C(=[N+](\CBr)[O-:2])[CH:1]=O
broken O2–H3; formed C1–H3
Ea = 146 ± 3 kJ/mol, ΔE -35 ± 3 kJ/mol

O=[C:4]=C(N(O)CBr)[CH2:3][O:2][CH3:1]>>O=[CH:4]C(N(O)CBr)=[CH2:3].[CH2:1]=[O:2]
broken C1–H5, O2–C3; formed C4–H5
Ea = 202 ± 3 kJ/mol, ΔE 3 ± 3 kJ/mol

COC[C:1](=C=O)[N:2](CBr)[OH:3]>>BrC[N:2]=[O:3].COC[CH:1]=C=O
broken C1–N2, O3–H4; formed C1–H4
Ea = 237 ± 3 kJ/mol, ΔE 85 ± 3 kJ/mol

COC[C:1](N(CBr)[OH:3])=[C:2]=O>>COC[CH:1]1N(CBr)[O:3][C:2]1=O
broken O3–H4; formed C1–H4, C2–O3
Ea = 241 ± 3 kJ/mol, ΔE -90 ± 3 kJ/mol

COCC(=[C:1]=O)[N:2](O)[CH2:3]Br>>COC/C([C:1](=O)[CH2:3]Br)=[N:2]\O
broken N2–C3; formed C1–C3
Ea = 269 ± 3 kJ/mol, ΔE -106 ± 3 kJ/mol

COCC(N(CBr)[OH:3])=[C:1]=[O:2]>>COCC1=[C:1]([OH:2])[O:3]N1CBr
broken O3–H4; formed C1–O3, O2–H4
Ea = 293 ± 3 kJ/mol, ΔE 30 ± 3 kJ/mol


CC(=[O:1])[C:2](C)(N=O)[CH2:3][NH2:4]>>C/C([OH:1])=[C:2](/C)N=O.[CH2:3]=[NH:4]
broken C2–C3, N4–H5; formed O1–H5
Ea = 160 ± 3 kJ/mol, ΔE 98 ± 3 kJ/mol

CC(=O)[C:1](CN)([CH3:2])[N:3]=O>>CC(=O)[C:1](CN)=[CH2:2].O=[NH:3]
broken C1–N3, C2–H4; formed N3–H4
Ea = 188 ± 3 kJ/mol, ΔE 108 ± 3 kJ/mol

CC(CN)(N=O)C([CH3:1])=[O:2]>>CC(CN)(N=O)C(=[CH2:1])[OH:2]
broken C1–H3; formed O2–H3
Ea = 290 ± 3 kJ/mol, ΔE 48 ± 3 kJ/mol

C[C:1](=O)[C:2](CN)(N=O)[CH3:3]>>C[CH:1]=O.NC[C:2](N=O)=[CH2:3]
broken C1–C2, C3–H4; formed C1–H4
Ea = 303 ± 3 kJ/mol, ΔE 112 ± 3 kJ/mol

CC(C[NH2:3])(N=O)[C:2](=O)[CH3:1]>>CC1(N=O)C[NH:3][C:2]1=O.[CH4:1]
broken C1–C2, N3–H4; formed C1–H4, C2–N3
Ea = 370 ± 3 kJ/mol, ΔE 39 ± 3 kJ/mol


N=C1C[O:3][C:2]1(SN)[CH3:1]>>N=C(C[OH:3])[C:2](SN)=[CH2:1]
broken C1–H4, C2–O3; formed O3–H4
Ea = 232 ± 2 kJ/mol, ΔE -38 ± 2 kJ/mol

CC1(SN)O[CH2:1][C:2]1=[NH:3]>>CC(O[CH3:1])(SN)[C:2]#[N:3]
broken C1–C2, N3–H4; formed C1–H4
Ea = 360 ± 2 kJ/mol, ΔE -51 ± 2 kJ/mol


CC(C)C[CH2:1]N[SH:2]>>CC(C)C/[CH:1]=[NH+]\[S-:2].[H:3][H:4]
broken C1–H3, S2–H4; formed H3–H4
Ea = 212 ± 2 kJ/mol, ΔE 124 ± 2 kJ/mol

CC(C)C[CH2:1][NH:2][SH:3]>>CC(C)C[CH:1]=[NH:2].[SH2:3]
broken C1–H4, N2–S3; formed S3–H4
Ea = 287 ± 9 kJ/mol, ΔE 15 ± 2 kJ/mol